Computed reactions, easiest found (gas phase, no zero-point energy; from a machine-learned potential, ±2 kJ/mol)

reaction, reaction energy, barrier (kJ/mol)
C#CC=C=CS(C)=O >> C#C[CH-]C#C[S+](C)O  116  182
C#CC=C=CS(C)=O >> C#C[C-]=C=C[S+](C)O  60  189
C#CC=C=CS(C)=O >> C#CC=C=C[S+]([CH2-])O  128  212
C#CC=C=CS(C)=O >> CS/C=C1C=C/1C=O  -58  243
C#CC=C=CS(C)=O >> C#CC(=O)/C=C\SC  -173  263